Computed reactions and their energies (gas phase, no zero-point energy; reactants and products apart; closed-shell steps only; machine-learned potential)

{"reactant": "CC(C)(F)P12=CC1O2.CN/C(C)=N/O", "reactions_kcal_mol": [{"product": "CN/C(C)=N/OC1CP(C(C)(C)F)O1", "reaction_energy": -26.2, "error": 1.0}]}

{"reactant": "S/C=C\\CS", "reactions_kcal_mol": [{"product": "C=CC=S.S", "reaction_energy": 16.4, "error": 0.3, "type": "loss of hydrogen sulfide"}, {"product": "S=CCCS", "reaction_energy": 0.5, "error": 0.4}, {"product": "SCC1CS1", "reaction_energy": -3.1, "error": 0.4}, {"product": "S=C/C=C\\S.[H][H]", "reaction_energy": 27.9, "error": 0.4, "type": "loss of hydrogen"}, {"product": "C=CC(S)S", "reaction_energy": 2.7, "error": 0.3, "type": "[1,3] shift of a group"}]}

{"reactant": "CC[C@]1(C)C[C@H]1CN", "reactions_kcal_mol": [{"product": "CC/C(C)=C(\\C)CN", "reaction_energy": -6.5, "error": 0.6}, {"product": "CCC(C)(C)/C=C/N", "reaction_energy": -10.8, "error": 0.6}, {"product": "C=C(CC)CCCN", "reaction_energy": -5.3, "error": 0.6}, {"product": "C=N.CCC1(C)CC1", "reaction_energy": 21.8, "error": 0.6}]}